Easiest reactions found, calculated (gas phase, no zero-point energy; closed-shell steps only; ±0.7 kcal/mol)

product, barrier, reaction energy (kcal/mol)

**C[C@H]1CN[C@@]2(C)CC[C@@]12C**
CC1=CC[C@@]1(C)[C@@H](C)CN	72	19
C=N[C@@]1(C)CC[C@@]1(C)CC	106	17